Computed reactant, transition state and product (electronic energies, gas phase; ±1.5 kcal/mol)

C=C(F)[C@H]1NCC[C@@]12CCN2 → C=C(F)C1NCCC1=C.C=N (retro-[2+2] cycloaddition)

Reactant (Å):
C -1.095 2.890 0.698
C -0.142 1.984 0.535
F 0.848 1.887 1.458
C -0.004 0.973 -0.542
N 1.289 1.092 -1.238
C 1.673 -0.284 -1.568
C 1.225 -1.111 -0.367
C -0.134 -0.493 -0.026
C -0.672 -0.820 1.381
C -1.507 -1.914 0.696
N -1.312 -1.202 -0.590
H -1.097 3.547 1.553
H -1.876 2.969 -0.040
H -0.817 1.127 -1.252
H 1.969 1.456 -0.581
H 1.136 -0.590 -2.469
H 2.738 -0.342 -1.777
H 1.153 -2.184 -0.550
H 1.919 -0.946 0.460
H 0.063 -1.128 2.120
H -1.292 -0.022 1.781
H -2.547 -2.021 0.993
H -1.015 -2.889 0.737
H -1.107 -1.794 -1.386

Transition state (Å), 60.6 kcal/mol above it:
C -1.612 2.312 1.073
C -0.462 1.726 0.784
F 0.616 1.950 1.573
C -0.153 0.810 -0.346
N 0.970 1.322 -1.143
C 1.649 0.134 -1.661
C 1.600 -0.870 -0.517
C 0.197 -0.675 0.091
C 0.139 -1.009 1.542
C -2.028 -1.441 -0.050
N -0.761 -1.583 -0.553
H -1.708 2.948 1.938
H -2.464 2.154 0.432
H -1.033 0.764 -0.988
H 1.606 1.801 -0.518
H 1.092 -0.244 -2.520
H 2.656 0.386 -1.985
H 1.760 -1.907 -0.811
H 2.347 -0.609 0.234
H -0.357 -1.923 1.827
H 0.891 -0.613 2.216
H -2.409 -0.443 0.086
H -2.712 -2.268 -0.138
H -0.425 -2.537 -0.542

Product (Å), at 12.6 kcal/mol:
C -1.484 2.233 1.786
C -0.294 1.880 1.323
F 0.822 2.356 1.919
C 0.012 0.967 0.191
N 0.875 1.597 -0.815
C 1.538 0.466 -1.478
C 1.849 -0.547 -0.369
C 0.729 -0.317 0.615
C 0.393 -1.069 1.661
C -2.354 -2.309 -1.737
N -1.175 -1.882 -1.530
H -1.576 2.887 2.639
H -2.370 1.866 1.295
H -0.932 0.701 -0.289
H 1.580 2.135 -0.321
H 0.839 0.029 -2.190
H 2.418 0.810 -2.015
H 1.890 -1.578 -0.721
H 2.805 -0.308 0.101
H -0.424 -0.783 2.311
H 0.932 -1.974 1.903
H -2.762 -2.252 -2.741
H -2.993 -2.735 -0.965
H -0.921 -1.990 -0.548

Bond lengths, start to saddle to product (Å; atoms in order): C8–N11 1.49, 1.47, 3.27; C9–C10 1.54, 2.72, 4.54